Computed reactions, easiest found (electronic energies, gas phase)

Start: CC1C=CC=CC=C1

| product | barrier (kJ/mol) | reaction energy (kJ/mol) |
|---|---|---|
| C[C@H]1[C@@H]2C=CC=C[C@H]12 | 41 ± 1 | +21 ± 1 |
| C1=C[C@H]2C[C@H]2C=CC1 | 286 ± 8 | +73 ± 1 |
| CC1=CC=CC=CC1 | 294 ± 8 | -8 ± 1 |
| C=C/C=C\C=C/C=C | 493 ± 2 | +81 ± 1 |